Calculated relative energies of isomers, kcal/mol (gas phase, electronic energies; best shapes found; machine-learned potential)

isomer,energy
CC(F)CC#N,0
C/C=C\C(=N)F,11 ± 1
C/C(F)=C\C=N,17 ± 1
CC(F)C=C=N,26 ± 1

isomer,energy
Cc1nnc[nH]c1=O,0
Cc1nncnc1O,2 ± 1
C=C1NN=CNC1=O,7 ± 1
C=C1N=NCNC1=O,24 ± 1
CC12NN1C=NC2=O,36 ± 1
CC12N=NCN1C2=O,48 ± 1

isomer,energy
CCOC1=NCCC=C1CC,0
CCOC1=NC=CCC1CC,0
CCOC1=C(CC)CCC=N1,10 ± 1

isomer,energy
C=C(CC)C(F)OC,0
CO[C@H](F)[C@@H]1C[C@@H]1C,6 ± 1
COCC(C)/C=C/F,9 ± 1

isomer,energy
C#CSC1=NOC(=O)C1,0
C#CS/C(C=C=O)=N/O,23 ± 1
C#CSC1=NO[C@H]2O[C@@H]12,40 ± 1
C=C=[S+]c1cc([O-])on1,40 ± 2
C#CSC1=NOC1C=O,46 ± 1
C#CS/C(=C/C=O)N=O,49 ± 1
O=CC1C=C=[S+]/C1=N/[O-],64 ± 2

isomer,energy
C=NC(CS)C(=O)/C(C)=C\O,0
C=C(C=O)C(=O)C(CS)NC,5 ± 1
C=[NH+]C(CS)/C([O-])=C(/C)C=O,35 ± 1